[1,5] shift of a group, calculated (gas phase, no zero-point energy; closed-shell steps only)

barrier, reaction energy in kJ/mol
C#COC1(F)C=CC1=C → C#COC1=CC=C1CF: 352 ± 3, +173 ± 3
CN1CC=NNC1=C=C=S → CSC#CC1=NCC=NN1: 298 ± 3, +25 ± 3
Nc1cccc(/C=C\C(F)(F)F)c1 → NC1=CC=C/C(=C/C=C(F)F)C1F: 320 ± 4, +158 ± 4
CS(=O)(=O)/C=C\CS → C=CC=S(C)(=O)OS: 332 ± 2, +245 ± 2
CC1=C(F)OCC1=N → C/C(C(=O)F)=C1/CN1: 193 ± 2, +60 ± 2
O=Cc1cccc(/C=C\C2CCC2)c1 → O=CC1=C/C2=C/C=C/CCCC2C=C1: 249 ± 3, +102 ± 2
C#C/C=C\CS → C=CC=C=CS: 209 ± 2, -3 ± 2
CCC1C=CN=C1C → CCC1(C)C=CC=N1: 168 ± 2, -1 ± 2
OC1=C2NCOC2N=C1 → OC1=CN=CC12NCO2: 207 ± 3, +67 ± 3
Sc1cccc(/C=C\C2CO2)c1 → SC1=CC2=CC=CCOC2C=C1: 197 ± 9, +15 ± 4
CCC1C=CN=C1C → CCC1C=NC(C)=C1: 207 ± 2, +4 ± 2
SC/C=C/c1cccs1 → C=C/C=C1/SC=CC1S: 244 ± 9, +79 ± 3